Lowest calculated barriers found (gas phase, no zero-point energy; relative to separate molecules; ±0.8 kcal/mol)

**Brc1ccccc1.C=CC=C**

| product | barrier (kcal/mol) | reaction energy (kcal/mol) |
|---|---|---|
| C=C[C@@H]1C[C@H]2C=C[C@]1(Br)C=C2 | 34.1 | +4.2 |
| C=C[C@@H]1C[C@H]2C=C[C@@H]1C=C2Br | 34.8 | +3.9 |
| C=C[C@@H]1C[C@H]2C=C[C@@H]1C(Br)=C2 | 35.5 | +3.9 |
| BrC1=C[C@@H]2CC=CC[C@@H]2C=C1 | 37.8 | -8.6 |
| Br[C@@]12C=CC=C[C@@H]1CC=CC2 | 40.2 | -11.9 |
| C/C=C\Cc1ccccc1Br | 44.8 | -23.3 |
| C=C=CCC1CC=CC=C1Br | 61.4 | +22.0 |
| C=C=CCC1C=CC(Br)=CC1 | 63.2 | +23.6 |